Isomers, calculated energies in kcal/mol (gas phase, no zero-point energy; best shapes found; from a machine-learned potential, ±0.8 kcal/mol)

| isomer | energy |
|---|---|
| CC(=O)NC1CC=CC(=O)C1 | 0 |
| CC(=O)NC1C=C(O)C=CC1 | 11 |
| CC(=O)NC(C)/C=C\C=C=O | 24 |
| CC(=O)/C=C\C/C=N/C(C)=O | 28 |
| C/C=C\C(=O)C/C=N/C(C)=O | 29 |